Computed reactant, transition state and product (electronic energies, gas phase; from a machine-learned potential, ±0.6 kcal/mol)

CC(=O)CN(N)C(C)N → C=C(C)O.CC(N)N=N

22
reactant, positions in Å
C 0.3 -1.1 -2.5
C 0.6 0.3 -2.1
O 1.4 1.0 -2.7
C -0.0 0.8 -0.8
N 0.3 -0.1 0.3
N 1.7 -0.0 0.5
C -0.4 0.3 1.6
C -1.9 0.3 1.4
N -0.0 -0.6 2.6
H -0.7 -1.2 -2.8
H 0.4 -1.8 -1.7
H 0.9 -1.4 -3.3
H -1.1 0.8 -1.0
H 0.3 1.8 -0.7
H 2.1 0.9 0.3
H 2.2 -0.7 -0.1
H -0.0 1.3 1.9
H -2.3 0.4 2.4
H -2.2 -0.6 1.0
H -2.2 1.1 0.8
H -0.4 -1.5 2.4
H 1.0 -0.7 2.7

22
transition state, 47.3 kcal/mol above the reactant
C -0.0 -1.2 -2.8
C 0.4 0.1 -2.1
O 1.7 0.3 -2.0
C -0.5 0.9 -1.4
N 0.5 -0.3 0.5
N 1.7 0.0 0.4
C -0.1 0.3 1.7
C -1.6 0.3 1.6
N 0.2 -0.5 2.9
H -1.1 -1.2 -2.8
H 0.4 -2.0 -2.2
H 0.4 -1.2 -3.8
H -1.5 0.7 -1.4
H -0.2 1.8 -0.9
H 2.0 0.9 0.8
H 2.0 0.0 -0.7
H 0.3 1.3 1.8
H -2.1 0.6 2.5
H -2.0 -0.7 1.3
H -1.9 1.0 0.8
H -0.2 -1.4 2.9
H 1.2 -0.6 3.0

22
product, 18.3 kcal/mol relative to the reactant
C 0.1 -1.0 -4.3
C -0.0 -0.3 -3.0
O 0.9 -0.8 -2.1
C -0.9 0.6 -2.7
N 0.3 -0.3 1.5
N 0.7 0.4 0.5
C 0.3 0.4 2.8
C -1.2 0.3 3.3
N 1.1 -0.4 3.7
H -0.6 -0.6 -5.0
H -0.0 -2.1 -4.2
H 1.1 -0.8 -4.7
H -1.6 1.0 -3.5
H -1.0 1.1 -1.8
H 0.9 1.4 0.8
H 0.7 -0.4 -1.2
H 0.6 1.4 2.7
H -1.2 0.8 4.3
H -1.5 -0.7 3.3
H -1.8 0.9 2.6
H 0.8 -1.3 3.8
H 2.1 -0.4 3.4

Bond lengths, start to saddle to product (Å; atoms in order): C4–N5 1.46, 2.51, 4.46; N6–H16 1.01, 1.15, 1.95; O3–H16 3.23, 1.34, 0.97


CCC(=O)OC(C#N)CN → CCC(=O)O.N#C/C=C\N

20
reactant, positions in Å
C 1.5 2.3 1.6
C 0.9 0.9 1.9
C 0.9 0.1 0.7
O 1.7 -0.8 0.5
O -0.1 0.3 -0.1
C -0.2 -0.4 -1.3
C -1.0 0.4 -2.2
N -1.7 0.9 -3.0
C -0.8 -1.8 -1.1
N -2.2 -1.7 -0.6
H 2.5 2.2 1.2
H 0.9 2.8 0.8
H 1.5 2.9 2.5
H -0.1 1.1 2.3
H 1.5 0.4 2.7
H 0.8 -0.5 -1.7
H -0.7 -2.3 -2.0
H -0.2 -2.3 -0.3
H -2.8 -1.4 -1.3
H -2.5 -2.6 -0.2

20
transition state, 53.2 kcal/mol above the reactant
C 1.4 2.3 1.7
C 0.8 0.9 1.9
C 0.7 0.0 0.7
O 0.8 -1.2 0.8
O 0.6 0.6 -0.4
C -0.3 -0.4 -1.8
C -1.3 0.6 -2.0
N -2.1 1.3 -2.2
C -0.6 -1.7 -1.3
N -1.9 -1.9 -0.8
H 2.4 2.2 1.3
H 0.8 2.8 1.0
H 1.4 2.8 2.6
H -0.2 1.0 2.3
H 1.4 0.3 2.7
H 0.6 -0.4 -2.4
H -0.1 -2.5 -1.8
H 0.2 -1.6 -0.2
H -2.6 -2.1 -1.5
H -2.0 -2.6 -0.1

20
product, -5.3 kcal/mol relative to the reactant
C 2.3 2.7 1.7
C 1.3 1.6 2.0
C 0.9 0.8 0.8
O -0.0 -0.2 1.2
O 1.2 1.0 -0.3
C -1.0 -1.0 -1.8
C -2.3 -0.3 -1.8
N -3.4 0.1 -1.7
C -1.0 -2.3 -1.7
N -2.1 -3.1 -1.5
H 3.2 2.2 1.3
H 1.9 3.4 0.9
H 2.6 3.3 2.6
H 0.4 2.1 2.4
H 1.6 0.9 2.8
H -0.1 -0.4 -1.9
H -0.1 -2.9 -1.8
H -0.3 -0.6 0.4
H -3.0 -2.7 -1.6
H -2.0 -4.1 -1.6

Changing bonds at start, saddle and product (Å; atoms numbered as listed): O5–C6 1.43, 1.92, 3.38; C9–H18 1.09, 1.32, 2.80; O4–H18 2.58, 1.27, 0.97


C=C(C)SS → CC1(C)SS1

11
reactant, positions in Å
C 0.5 -0.1 1.7
C 0.2 -0.3 0.4
C 1.0 0.1 -0.8
S -1.3 -1.2 0.1
S -2.3 -0.2 -1.4
H -0.1 -0.3 2.5
H 1.5 0.4 1.9
H 1.3 -0.8 -1.3
H 1.9 0.6 -0.5
H 0.4 0.7 -1.5
H -2.9 0.7 -0.6

11
transition state, 54.0 kcal/mol above the reactant
C -0.2 0.3 1.3
C 0.1 -0.5 0.2
C 1.1 -0.2 -0.9
S -1.3 -1.5 -0.2
S -2.2 0.2 -0.9
H -0.7 -0.1 2.1
H 0.6 1.1 1.5
H 1.9 -0.9 -0.7
H 1.5 0.8 -0.8
H 0.7 -0.4 -1.9
H -1.2 0.8 0.6

11
product, -1.6 kcal/mol relative to the reactant
C -0.2 0.4 1.3
C -0.4 -0.2 -0.1
C 0.9 -0.2 -1.0
S -1.3 -1.8 -0.2
S -1.9 0.1 -1.0
H -0.4 -0.3 2.1
H 0.8 0.8 1.4
H 1.7 -0.7 -0.5
H 1.2 0.9 -1.1
H 0.7 -0.6 -1.9
H -0.9 1.2 1.4

Changing bonds at start, saddle and product (Å; atoms numbered as listed): S5–H11 1.34, 1.88, 2.83; C1–H11 4.18, 1.34, 1.09; C2–S5 3.02, 2.61, 1.81